Computed reactions, easiest found (gas phase, no zero-point energy; reactants and products apart)

C/C(S)=C/P.C[C@H]1O[C@H]1N

| product | reaction energy (eV) | barrier (eV) |
|---|---|---|
| C[C@H]1O[C@H]1N[C@@](C)(S)CP | -0.70 ± 0.03 | 2.26 ± 0.03 |
| C[C@H]1O[C@H]1N[C@H](P)[C@H](C)S | -0.55 ± 0.03 | 3.70 ± 0.03 |

O=c1cc(S)oo1

| product | reaction energy (eV) | barrier (eV) |
|---|---|---|
| O=C(S)C1OC1=O | -1.30 ± 0.02 | 1.07 ± 0.09 |
| O=C1CC(=S)OO1 | -0.09 ± 0.02 | 2.50 ± 0.02 |

CCN(C(C)=N)C1=CC1

| product | reaction energy (eV) | barrier (eV) |
|---|---|---|
| CC#N.CCN=C1CC1 | -0.08 ± 0.03 | 1.97 ± 0.03 |
| C/C(N)=N\C1=CC1.C=C | 1.04 ± 0.03 | 2.45 ± 0.03 |
| C=C.CC(=N)N=C1CC1 | 0.63 ± 0.03 | 2.62 ± 0.03 |
| CC#N.CCNC1=CC1 | 0.55 ± 0.03 | 3.04 ± 0.03 |
| C=C.CC(=N)NC1=CC1 | 1.02 ± 0.03 | 3.69 ± 0.03 |
| CC=N.CCN=C1C=C1 | 1.44 ± 0.03 | 3.70 ± 0.03 |

C#CC#CN(C)C(C)C

| product | reaction energy (eV) | barrier (eV) |
|---|---|---|
| C#CC=C=NC.C=CC | 0.54 ± 0.03 | 2.32 ± 0.03 |
| C=C=C=C1N(C)C1(C)C | 0.37 ± 0.03 | 3.76 ± 0.03 |